Calculated reactions (gas phase, no zero-point energy; closed-shell steps only; from a machine-learned potential)

c1c[cH:3]c(C[SiH2][CH3:1])c[cH:2]1>>C1=C[CH:3]2C(=C[CH2:2]1)C[SiH2][CH2:1]2
broken C1-H4; formed C1-C3, C2-H4
barrier 94.0 ± 0.6 kcal/mol

C[SiH2][CH2:1]c1cc[cH:2]cc1>>C[SiH2][CH:1]=C1C=C[CH2:2]C=C1
broken C1-H3; formed C2-H3
barrier 99.1 ± 0.7 kcal/mol

OCC[SiH2:1][CH2:2][CH:3]1C[O:4]1>>OCC[SiH2:1][O:4]C[CH:3]=[CH2:2]
broken Si1-C2, C3-O4; formed Si1-O4
barrier 32.6 ± 0.6 kcal/mol

OCC[SiH2]C[CH:1]1[CH2:2][O:3]1>>OCC[SiH2]C[CH2:1][CH:2]=[O:3]
broken C1-O3, C2-H4; formed C1-H4
barrier 58.2 ± 2.1 kcal/mol

OCC[SiH2]C[CH:1]1[CH2:2][O:3]1>>OCC[SiH2]C[C:1]([CH3:2])=[O:3]
broken C1-H4, C2-O3; formed C2-H4
barrier 64.5 ± 2.1 kcal/mol

C1OC1C[SiH2][CH2:1][CH2:2][OH:3]>>C1OC1C[SiH2][CH:1]=[CH2:2].[OH2:3]
broken C1-H4, C2-O3; formed O3-H4
barrier 66.7 ± 0.6 kcal/mol

C=CC[SiH2:1]CCC[OH:2]>>C=CC[SiH:1]1CCC[O:2]1.[H:3][H:4]
broken Si1-H3, O2-H4; formed Si1-O2, H3-H4
barrier 39.7 ± 0.6 kcal/mol

C=CC[SiH2:1][CH2:2]CC[OH:3]>>C=CC[SiH2:1][O:3]CC[CH3:2]
broken Si1-C2, O3-H4; formed Si1-O3, C2-H4
barrier 60.0 ± 0.6 kcal/mol

OCCC[SiH2:1]C[CH:2]=[CH2:3]>>OCCC[SiH:1]1C[CH2:2][CH2:3]1
broken Si1-H4; formed Si1-C3, C2-H4
barrier 67.4 ± 2.1 kcal/mol

C([CH2:2][SiH2:1]CC[CH2:4][OH:5])=[CH2:3]>>C(=[CH2:2])[CH2:3][CH2:4]CC[SiH2:1][OH:5]
broken Si1-C2, C4-O5; formed Si1-O5, C3-C4
barrier 82.1 ± 0.6 kcal/mol

C=CC[SiH2]C[CH2:1][CH2:2][OH:3]>>C=CC[SiH2]C[CH3:1].[CH2:2]=[O:3]
broken C1-C2, O3-H4; formed C1-H4
barrier 92.5 ± 0.6 kcal/mol

OC[CH2:3]C[SiH2]C[CH:1]=[CH2:2]>>OC[C@@H:3]1C[SiH2]C[C@H:1]1[CH3:2]
broken C3-H4; formed C1-C3, C2-H4
barrier 93.2 ± 0.6 kcal/mol

CC(=N)C1C[S+]1[BH2-]/C(F)=[N:1]\[S:2][PH2:3]>>CC(=N)C1C[S+]1[BH2-]C(F)=[NH:1].[S:2]=[PH:3]
broken N1-S2, P3-H4; formed N1-H4
barrier 36.4 ± 0.8 kcal/mol

CC(=N)C1[CH2:1][S+:2]1[BH2-:3]/C(F)=N\SP>>CC(=N)C([CH3:1])[S:2][BH:3]/C(F)=N\SP
broken C1-S2, B3-H4; formed C1-H4
barrier 46.3 ± 0.9 kcal/mol

CC(=[NH:1])[CH:2]1C[S+]1[BH2-]/C(F)=N\SP>>C/C([NH2:1])=[C:2]1/C[S+]1[BH2-]/C(F)=N\SP
broken C2-H3; formed N1-H3
barrier 65.3 ± 0.8 kcal/mol

CC(C)([NH2:1])[CH2:2]/C=[N:3]\C=O>>CC(C)([NH2:1])/[CH:2]=C\[NH:3]C=O
broken N1-H4, C2-H5; formed N1-H5, N3-H4
barrier 55.3 ± 0.6 kcal/mol

CC(C)(N)[CH2:1]/[CH:2]=N\C=[O:3]>>CC(C)(N)[CH:1]1[CH2:2]N=C[O:3]1
broken C1-H4; formed C1-O3, C2-H4
barrier 64.9 ± 0.6 kcal/mol

C[C:2](C/C=N\C=O)([CH3:1])[NH2:3]>>C[C:2](C/C=N\C=O)=[CH2:1].[NH3:3]
broken C1-H4, C2-N3; formed N3-H4
barrier 72.9 ± 0.6 kcal/mol

CC(N)(C/[CH:2]=N\C=[O:3])[CH3:1]>>CC1(N)C[CH2:2]N=C[O:3][CH2:1]1
broken C1-H4; formed C1-O3, C2-H4
barrier 75.4 ± 0.6 kcal/mol

CC(C)(N)C/C=[N:1]\[CH:2]=O>>CC(C)(N)CC=[NH:1].[O+]#[C-:2]
broken N1-C2, C2-H3; formed N1-H3
barrier 79.1 ± 0.7 kcal/mol

C[C:1](C/C=N\C=O)([CH3:2])[NH2:3]>>C[C:1](C/C=N\C=O)=[NH:3].[CH4:2]
broken C1-C2, N3-H4; formed C2-H4
barrier 88.4 ± 2.1 kcal/mol

C#CC[SiH2:1][CH2:2][S:3]C>>C#CC[SiH:1]([CH3:2])[S:3]C
broken Si1-H4, C2-S3; formed Si1-S3, C2-H4
barrier 71.3 ± 0.5 kcal/mol

C/C=C(\N[NH2:2])C(=O)C(C)=[CH2:1]>>C/C=C(\[NH+]=[NH:2])C([O-])=C(C)[CH3:1]
broken N2-H3; formed C1-H3
barrier 48.3 ± 2.1 kcal/mol

C/C=C(/C(=O)C(C)=[CH2:1])[NH:2]N>>C/C=C(/C([O-])=C(C)[CH3:1])[N:2]=[NH2+]
broken N2-H3; formed C1-H3
barrier 49.7 ± 0.7 kcal/mol

C=C(C)C(=O)/C(=C/[CH3:1])[NH:2][NH2:3]>>C=C(C)C(=O)C(C=[CH2:1])=[NH:2].[NH3:3]
broken C1-H4, N2-N3; formed N3-H4
barrier 53.9 ± 2.1 kcal/mol

C/C=C(\N[NH2:3])C(=O)[C:2](C)=[CH2:1]>>C/C=C1\N[NH:3][C:2](C)([CH3:1])C1=O
broken N3-H4; formed C1-H4, C2-N3
barrier 83.4 ± 0.7 kcal/mol

CS[SiH2:1][CH2:2][F:3]>>CS[SiH:1]([CH3:2])[F:3]
broken Si1-H4, C2-F3; formed Si1-F3, C2-H4
barrier 51.0 ± 0.4 kcal/mol

CS[SiH2:1][CH2:2][F:3]>>CS[SiH:1]=[CH2:2].[FH:3]
broken Si1-H4, C2-F3; formed F3-H4
barrier 73.7 ± 0.4 kcal/mol

FC[SiH2:1][S:2][CH3:3]>>FC[SiH:1]=[S:2].[CH4:3]
broken Si1-H4, S2-C3; formed C3-H4
barrier 78.5 ± 0.4 kcal/mol

FC[SiH2:1]S[CH3:2]>>FC[SiH:1]1S[CH2:2]1.[H:3][H:4]
broken Si1-H3, C2-H4; formed Si1-C2, H3-H4
barrier 81.9 ± 0.4 kcal/mol

CS[SiH2:1][CH2:2]F>>CS/[SiH:1]=[CH:2]\F.[H:3][H:4]
broken Si1-H3, C2-H4; formed H3-H4
barrier 82.0 ± 0.3 kcal/mol

[SiH2](S[CH3:2])[CH2:1][F:3]>>[FH:3].[SiH2]1S[CH2:2][CH2:1]1
broken C1-F3, C2-H4; formed C1-C2, F3-H4
barrier 86.7 ± 0.4 kcal/mol